Computed reactions, easiest found (electronic energies, gas phase; relative to separate molecules; products apart, ions in contact; closed-shell steps only; from a machine-learned potential)

Reactant: C=C1C(=O)[Si](C)(C)CC1C
Product: C=C1[C@H](C)C[Si@]2(C)C[C@]12O
Barrier: 291 ± 9 kJ/mol
Reaction energy: 128 ± 3 kJ/mol

Reactant: C=C1C(=O)[Si](C)(C)CC1C
Product: C=C=C(O)[Si](C)(C)CC=C
Barrier: 314 ± 3 kJ/mol
Reaction energy: 145 ± 3 kJ/mol

Reactant: C=C1C(=O)[Si](C)(C)CC1C
Product: C[C@H]1[C@@H]2[C@@]1(C)C(=O)[Si]2(C)C
Barrier: 370 ± 9 kJ/mol
Reaction energy: 75 ± 3 kJ/mol

Reactant: C=C1C(=O)[Si](C)(C)CC1C
Product: C=C=C(O)[Si](C)(C)/C=C/C
Barrier: 408 ± 3 kJ/mol
Reaction energy: 140 ± 3 kJ/mol

Reactant: C=C1C=CN=C1C(=C)CC
Product: CCC1=C2N=CC=C2CC1
Barrier: 123 ± 3 kJ/mol
Reaction energy: -70 ± 3 kJ/mol

Reactant: C=C1C=CN=C1C(=C)CC
Product: C=C1C2=C(CC)CC1C=N2
Barrier: 353 ± 3 kJ/mol
Reaction energy: 293 ± 3 kJ/mol

Reactant: CC#CS[C@H](C)[C@H](C)F
Product: C=CC(C)F.CC=C=S
Barrier: 188 ± 3 kJ/mol
Reaction energy: 68 ± 3 kJ/mol

Reactant: CC#CS[C@H](C)[C@H](C)F
Product: C/C=C(/C)F.CC=C=S
Barrier: 201 ± 3 kJ/mol
Reaction energy: 50 ± 3 kJ/mol

Reactant: CC#CS[C@H](C)[C@H](C)F
Product: C=CC(C)SC#CC.F
Barrier: 260 ± 3 kJ/mol
Reaction energy: 71 ± 3 kJ/mol

Reactant: CC#CS[C@H](C)[C@H](C)F
Product: CC#CS/C(C)=C\C.F
Barrier: 263 ± 3 kJ/mol
Reaction energy: 58 ± 3 kJ/mol

Reactant: CC#CS[C@H](C)[C@H](C)F
Product: C#CC.CC(=S)C(C)F
Barrier: 467 ± 9 kJ/mol
Reaction energy: 91 ± 3 kJ/mol

Reactant: CNC(P)/C(C)=C\Br
Product: CN/C=C(/C)C(P)Br
Barrier: 186 ± 9 kJ/mol
Reaction energy: -23 ± 2 kJ/mol

Reactant: CNC(P)/C(C)=C\Br
Product: C/C(=C\P)CBr.C=N
Barrier: 228 ± 2 kJ/mol
Reaction energy: 58 ± 2 kJ/mol

Reactant: CNC(P)/C(C)=C\Br
Product: CN[C@H]1P[C@]1(C)CBr
Barrier: 249 ± 2 kJ/mol
Reaction energy: -29 ± 2 kJ/mol

Reactant: CNC(P)/C(C)=C\Br
Product: CN[C@H]1P[C@@]1(C)CBr
Barrier: 258 ± 9 kJ/mol
Reaction energy: -29 ± 2 kJ/mol

Reactant: C/C=C(/SCN)C(C)=N
Product: C=N.CCC(=S)C(C)=N
Barrier: 163 ± 3 kJ/mol
Reaction energy: 81 ± 3 kJ/mol

Reactant: C/C=C(/SCN)C(C)=N
Product: C/C=C(/S)C(C)=N.C=N
Barrier: 189 ± 3 kJ/mol
Reaction energy: 102 ± 3 kJ/mol

Reactant: C/C=C(/SCN)C(C)=N
Product: CC(=N)C(=S)C(C)CN
Barrier: 220 ± 3 kJ/mol
Reaction energy: -13 ± 3 kJ/mol

Reactant: C/C=C(/SCN)C(C)=N
Product: C/C(N)=C1/SCNC1C
Barrier: 272 ± 3 kJ/mol
Reaction energy: -55 ± 3 kJ/mol

Reactant: C/C=C(/SCN)C(C)=N
Product: C.C=CC(=C=N)SCN
Barrier: 385 ± 3 kJ/mol
Reaction energy: 124 ± 3 kJ/mol

Reactant: C=CO.CCCCl
Product: C=CC.CC=O.Cl
Barrier: 222 ± 2 kJ/mol
Reaction energy: 40 ± 2 kJ/mol

Reactant: C=CO.CCCCl
Product: CCCCC(O)Cl
Barrier: 273 ± 2 kJ/mol
Reaction energy: -103 ± 2 kJ/mol

Reactant: C=CO.CCCCl
Product: CC[C@H](Cl)[C@@H](C)O
Barrier: 359 ± 2 kJ/mol
Reaction energy: -108 ± 2 kJ/mol

Reactant: C=CO.CCCCl
Product: C[C@@H](CCl)[C@H](C)O
Barrier: 365 ± 2 kJ/mol
Reaction energy: -99 ± 2 kJ/mol

Reactant: C=CO.CCCCl
Product: CC(O)CCCCl
Barrier: 379 ± 2 kJ/mol
Reaction energy: -97 ± 2 kJ/mol

Reactant: C=CO.CCCCl
Product: CC(CCl)CCO
Barrier: 409 ± 2 kJ/mol
Reaction energy: -81 ± 2 kJ/mol

Reactant: C=CO.CCCCl
Product: OCCCCCCl
Barrier: 427 ± 2 kJ/mol
Reaction energy: -80 ± 2 kJ/mol

Reactant: CO.O=[N+]([O-])CCl
Product: CO[N+]([O-])(O)CCl
Barrier: 173 ± 2 kJ/mol
Reaction energy: 118 ± 2 kJ/mol

Reactant: CO.O=[N+]([O-])CCl
Product: COCCl.O=NO
Barrier: 252 ± 2 kJ/mol
Reaction energy: -29 ± 2 kJ/mol

Reactant: CO.O=[N+]([O-])CCl
Product: CO[N+](=O)CCl.[OH-]
Barrier: 338 ± 9 kJ/mol
Reaction energy: 273 ± 9 kJ/mol

Reactant: C1=NCP1.C=C1[C@H](C)[C@H]1N
Product: C[C@@H]1C(N)=C1C[C@H]1NCP1
Barrier: 152 ± 3 kJ/mol
Reaction energy: -58 ± 3 kJ/mol

Reactant: C1=NCP1.C=C1[C@H](C)[C@H]1N
Product: CC1=C(C[C@@H]2NCP2)[C@@H]1N
Barrier: 167 ± 3 kJ/mol
Reaction energy: -54 ± 3 kJ/mol

Reactant: C1=NCP1.C=C1[C@H](C)[C@H]1N
Product: C[C@@H]1[C@@H](N)[C@@]1(C)P1C=NC1
Barrier: 263 ± 3 kJ/mol
Reaction energy: -175 ± 3 kJ/mol